Calculated start, saddle point and product (gas phase, no zero-point energy; from a machine-learned potential, ±3 kJ/mol)

C=C1NC1(C)N(C)C=O → CN(C=O)C1(C)CC1=N ([1,3] shift of a group)

Reactant (Å):
C 0.334 0.766 -2.619
C 0.342 0.767 -1.299
N 0.915 1.371 -0.171
C -0.176 0.351 -0.010
C -1.528 0.838 0.446
N 0.269 -0.866 0.578
C 0.586 -0.868 1.992
C 0.464 -1.984 -0.174
O 0.852 -3.050 0.256
H 0.959 1.448 -3.178
H -0.291 0.072 -3.159
H 0.592 2.320 -0.013
H -1.524 1.035 1.518
H -2.286 0.086 0.238
H -1.796 1.754 -0.078
H -0.316 -0.816 2.602
H 1.108 -1.794 2.213
H 1.227 -0.017 2.218
H 0.224 -1.817 -1.232

Transition state (Å), 119 kJ/mol above it:
C 0.024 0.244 -2.520
C 0.345 0.810 -1.326
N 1.275 1.725 -0.984
C -0.214 0.370 -0.063
C -1.162 1.244 0.685
N 0.176 -0.776 0.490
C -0.291 -1.214 1.802
C 1.184 -1.574 -0.152
O 1.504 -2.638 0.293
H 0.466 0.603 -3.437
H -0.702 -0.554 -2.557
H 1.196 2.078 -0.033
H -0.826 1.451 1.700
H -2.124 0.731 0.758
H -1.295 2.172 0.141
H -1.374 -1.298 1.801
H 0.152 -2.183 1.995
H 0.020 -0.509 2.570
H 1.593 -1.089 -1.039

Product (Å), at -8 kJ/mol:
C -0.667 0.377 -1.633
C 0.663 0.893 -1.332
N 1.693 1.426 -1.824
C -0.127 0.421 -0.176
C -0.729 1.432 0.769
N 0.219 -0.849 0.389
C -0.849 -1.753 0.769
C 1.495 -1.113 0.780
O 1.846 -2.105 1.383
H -1.451 1.073 -1.899
H -0.732 -0.603 -2.087
H 2.381 1.620 -1.095
H -0.034 1.660 1.576
H -1.652 1.047 1.205
H -0.962 2.357 0.243
H -1.578 -1.808 -0.038
H -0.416 -2.732 0.945
H -1.349 -1.424 1.680
H 2.197 -0.324 0.471

Changing bonds at start, saddle and product (Å; atoms numbered as listed): N3–C4 1.50, 2.21, 2.65; C1–C4 2.69, 2.47, 1.56


C=C1C(OC)=C(C)N1C#N → C=C=C(OC)/C(C)=N/C#N (ring opening)

Reactant (Å):
C 2.158 0.753 -0.551
C 1.019 0.098 -0.371
C -0.142 -0.031 0.525
O -0.432 0.373 1.769
C 0.144 1.626 2.125
C -0.742 -0.900 -0.313
C -1.951 -1.730 -0.427
N 0.400 -0.910 -1.248
C 0.185 -0.595 -2.544
N 0.027 -0.399 -3.677
H 2.497 1.484 0.166
H 2.757 0.566 -1.429
H -0.208 1.848 3.126
H 1.231 1.561 2.131
H -0.177 2.408 1.437
H -2.458 -1.540 -1.373
H -1.695 -2.790 -0.391
H -2.631 -1.502 0.389

Transition state (Å), 120 kJ/mol above it:
C 2.127 1.139 -0.600
C 1.193 0.303 -0.204
C 0.070 -0.120 0.503
O -0.262 0.055 1.798
C 0.188 1.284 2.359
C -0.570 -0.910 -0.434
C -1.972 -1.378 -0.529
N 0.409 -1.116 -1.374
C 0.045 -1.091 -2.671
N -0.165 -1.101 -3.816
H 2.101 2.176 -0.291
H 2.922 0.809 -1.251
H -0.223 1.331 3.362
H 1.276 1.312 2.409
H -0.176 2.127 1.770
H -2.407 -1.039 -1.470
H -2.015 -2.467 -0.520
H -2.556 -0.990 0.301

Product (Å), at -29 kJ/mol:
C 2.419 1.459 -0.273
C 1.299 0.839 -0.025
C 0.172 0.186 0.185
O -0.452 0.072 1.394
C 0.211 0.726 2.464
C -0.553 -0.511 -0.896
C -1.809 -1.231 -0.527
N -0.045 -0.450 -2.078
C -0.672 -1.073 -3.084
N -1.144 -1.578 -4.020
H 2.433 2.501 -0.564
H 3.369 0.944 -0.206
H -0.383 0.533 3.350
H 1.218 0.326 2.593
H 0.275 1.798 2.279
H -2.261 -1.687 -1.403
H -1.586 -1.995 0.217
H -2.507 -0.537 -0.063

Changing bonds at start, saddle and product (Å; atoms numbered as listed): C2–N8 1.47, 2.00, 2.77